Calculated reactions (electronic energies, gas phase; relative to separate molecules; closed-shell steps only)

From FCN1CN=CN1
* C=NNC(F)N=C, Ea = 61 ± 1 kcal/mol
* N/C=N\C/N=C\F, Ea = 80 ± 1 kcal/mol
* C=NCN/N=C/F, Ea = 86 ± 1 kcal/mol
From S=C=C(C#CCl)C1CC1
* S=C1CCC=C1C#CCl, Ea = 47 ± 1 kcal/mol
* C=CCC(Cl)=C=C=C=S, Ea = 60 ± 1 kcal/mol
* C1=CC1.SC#CC#CCl, Ea = 72 ± 1 kcal/mol
* S=C1C(Cl)=CC1=C1CC1, Ea = 84 ± 2 kcal/mol
* S=CC1=C=C(Cl)[C@@H]2C[C@H]12, Ea = 122 ± 1 kcal/mol
From CSC(O)(S)C1=CN1
* C=S.O/C(S)=C1\CN1, Ea = 29 ± 1 kcal/mol
* CS.O/C(S)=C1C=N\1, Ea = 34 ± 1 kcal/mol
* CS/C(O)=C1C=N/1.S, Ea = 36 ± 1 kcal/mol
* CSC(=O)C1=CN1.S, Ea = 37 ± 1 kcal/mol
* CS.OC(=S)C1=CN1, Ea = 37 ± 1 kcal/mol
* CSC(=S)C1=CN1.O, Ea = 39 ± 1 kcal/mol
From C/N=C(/Cl)OF.C[SiH2]CC=O
* CNC(Cl)(OF)O/C=C\[SiH2]C, Ea = 36 ± 1 kcal/mol
From C/C=C(\C)C(CN)SC
* C=N.CC/C(C)=C/SC, Ea = 52 ± 1 kcal/mol
* C/C=C(\C)CSC.C=N, Ea = 106 ± 1 kcal/mol
From O=C1CCSCC1
* OC1=CCSCC1, Ea = 68 ± 1 kcal/mol
* C=CC(=O)CCS, Ea = 70 ± 1 kcal/mol
* C=CSCCC=O, Ea = 82 ± 1 kcal/mol
* CCSCC=C=O, Ea = 90 ± 1 kcal/mol
* CC1SCCC1=O, Ea = 101 ± 1 kcal/mol